Computed reactant, transition state and product (electronic energies, gas phase; machine-learned potential, ±0.02 eV)

CC1=C(F)N2OC1CCC2=O → C[C@@]12O[C@@H]1CCC(=O)N=C2F ([1,3] shift of a group)

Reactant (Å):
C 0.8 -1.7 1.6
C 0.5 -0.4 1.0
C -0.4 0.5 1.5
F -1.2 0.5 2.5
N -0.5 1.6 0.6
O 0.8 1.6 -0.1
C 1.0 0.1 -0.2
C 0.2 -0.3 -1.5
C -0.9 0.8 -1.7
C -1.5 1.3 -0.4
O -2.6 1.4 -0.1
H 0.2 -1.9 2.6
H 1.9 -1.8 1.9
H 0.5 -2.6 1.0
H 2.1 -0.0 -0.4
H 0.8 -0.3 -2.4
H -0.2 -1.3 -1.3
H -0.5 1.6 -2.2
H -1.7 0.4 -2.3

Transition state (Å), 1.90 eV above it:
C 1.0 -1.5 1.8
C 0.3 -0.5 1.0
C -0.6 0.4 1.4
F -0.9 0.5 2.7
N -1.0 1.5 0.7
O 1.3 1.3 -0.2
C 0.9 -0.0 -0.3
C 0.1 -0.3 -1.6
C -0.9 0.9 -1.8
C -1.7 1.1 -0.5
O -2.9 1.0 -0.5
H 0.6 -1.5 2.9
H 2.0 -1.4 1.9
H 0.8 -2.5 1.4
H 1.9 -0.5 -0.5
H 0.7 -0.3 -2.5
H -0.5 -1.2 -1.5
H -0.3 1.8 -2.0
H -1.6 0.7 -2.6

Product (Å), at -1.41 eV:
C 1.1 -1.1 2.0
C 0.6 -0.2 0.8
C -0.3 0.9 1.3
F 0.1 1.5 2.4
N -1.4 1.3 0.8
O 1.7 0.3 -0.1
C 0.7 -0.7 -0.6
C -0.1 -0.3 -1.7
C -1.0 1.0 -1.6
C -1.9 0.8 -0.4
O -2.9 0.2 -0.5
H 0.3 -1.6 2.4
H 1.6 -0.5 2.7
H 1.8 -1.8 1.6
H 1.1 -1.7 -0.6
H 0.5 -0.2 -2.6
H -0.8 -1.1 -1.9
H -0.3 1.8 -1.5
H -1.6 1.1 -2.5

Changing bonds at start, saddle and product (Å; atoms numbered as listed): N5–O6 1.43, 2.42, 3.30; C2–O6 2.30, 2.35, 1.44


FC1=C(CP)CCN1 → C=[NH+][C-](F)C(=C)CP (ring opening)

Reactant (Å):
F -0.1 2.6 -0.2
C -0.5 1.3 0.1
C -0.1 0.2 -0.5
C 0.8 0.0 -1.6
P 2.5 -0.8 -1.4
C -0.8 -0.9 0.3
C -1.3 -0.2 1.5
N -1.4 1.2 1.1
H 0.3 -0.6 -2.4
H 1.0 1.0 -2.1
H 2.8 -0.0 -0.2
H 2.0 -1.9 -0.6
H -1.6 -1.3 -0.4
H -0.2 -1.8 0.5
H -0.6 -0.3 2.3
H -2.3 -0.6 1.9
H -1.2 1.8 1.9

Transition state (Å), 2.34 eV above it:
F -0.2 2.4 -0.4
C -0.5 1.2 0.0
C -0.2 -0.0 -0.6
C 0.8 0.0 -1.7
P 2.5 -0.6 -1.3
C -0.6 -1.2 -0.0
C -1.5 0.1 2.0
N -1.0 1.2 1.3
H 0.5 -0.6 -2.6
H 0.9 1.0 -2.1
H 2.6 0.0 -0.0
H 2.1 -1.8 -0.8
H -1.7 -1.5 0.2
H -0.0 -2.1 -0.2
H -1.4 0.1 3.0
H -2.4 -0.3 1.6
H -0.6 2.0 1.9

Product (Å), at +1.95 eV:
F 0.5 2.0 0.1
C -0.2 0.9 0.3
C -0.2 -0.2 -0.6
C 0.8 0.0 -1.7
P 2.6 -0.3 -1.3
C -0.9 -1.3 -0.5
C -1.7 0.3 2.2
N -0.9 1.0 1.5
H 0.5 -0.7 -2.5
H 0.8 1.0 -2.1
H 2.6 0.4 -0.1
H 2.4 -1.6 -0.7
H -1.6 -1.5 0.3
H -0.8 -2.0 -1.3
H -2.0 0.7 3.1
H -1.9 -0.8 1.9
H -0.7 2.0 1.9

Bond lengths, start to saddle to product (Å; atoms in order): C6–C7 1.54, 2.54, 3.21


C1C[C@H]2N[C@H](NS2)O1 → OCCC1NC=NS1

Reactant (Å):
C -0.4 -0.2 -1.4
C 0.5 -1.2 -0.6
C 0.5 -0.8 0.9
N 0.9 0.6 1.1
C -0.2 1.4 0.4
N -1.4 0.9 1.0
S -1.2 -0.7 1.6
O -0.2 1.1 -1.0
H -0.2 -0.3 -2.4
H -1.4 -0.5 -1.2
H 0.2 -2.2 -0.7
H 1.6 -1.1 -0.9
H 1.1 -1.4 1.5
H 1.8 0.8 0.6
H -0.0 2.4 0.5
H -2.1 0.9 0.3

Transition state (Å), 1.95 eV above it:
C -0.6 -0.4 -1.4
C 0.5 -1.1 -0.6
C 0.5 -0.8 0.9
N 1.0 0.6 1.1
C -0.0 1.5 0.9
N -1.3 1.1 1.2
S -1.2 -0.6 1.7
O -0.8 1.0 -1.1
H -0.3 -0.5 -2.5
H -1.5 -0.9 -1.3
H 0.3 -2.2 -0.7
H 1.5 -0.9 -1.0
H 1.1 -1.5 1.5
H 1.9 0.8 0.6
H 0.2 2.5 0.6
H -1.6 1.1 0.1

Product (Å), at -0.19 eV:
C -0.7 -0.6 -1.5
C 0.5 -1.1 -0.6
C 0.5 -0.7 0.9
N 1.0 0.7 1.1
C -0.0 1.6 1.3
N -1.2 1.2 1.6
S -1.2 -0.5 1.7
O -0.7 0.8 -1.5
H -0.5 -0.9 -2.5
H -1.6 -1.0 -1.1
H 0.4 -2.2 -0.6
H 1.4 -0.8 -1.0
H 1.0 -1.4 1.5
H 1.7 1.0 0.5
H 0.2 2.6 1.2
H -1.2 1.1 -0.8

Bond lengths, start to saddle to product (Å; atoms in order): C5–O8 1.42, 2.15, 3.01; N6–H16 1.01, 1.13, 2.38; O8–H16 2.38, 1.48, 0.96